Computed reactions, easiest found (electronic energies, gas phase; products apart, ions in contact; closed-shell steps only; from a machine-learned potential)

Start: CC/C(=C(\N)C(C)C)C(F)Cl

| product | reaction energy (kJ/mol) | barrier (kJ/mol) | kind |
|---|---|---|---|
| CC/C([C]Cl)=C(\N)C(C)C.F | 220 ± 3 | 175 ± 3 | loss of hydrogen fluoride |
| CC[C@H](C(=N)C(C)C)[C@@H](F)Cl | -5 ± 3 | 276 ± 3 | [1,3] hydrogen shift |
| C.C=C(C(=N)C(C)C)C(F)Cl | 72 ± 3 | 297 ± 3 | loss of methane |

Start: O=C(O)C([O-])C(=O)CC(F)(F)F

| product | reaction energy (kJ/mol) | barrier (kJ/mol) | kind |
|---|---|---|---|
| O=C(O)C(O)/C([O-])=C/C(F)(F)F | -65 ± 4 | 50 ± 4 | [1,4] hydrogen shift |
| O.O=C1OC1/C([O-])=C/C(F)(F)F | 69 ± 4 | 183 ± 4 | loss of water |
| O=C(CC(F)(F)F)/C(O)=C(\[O-])O | -86 ± 4 | 199 ± 4 | [1,2] hydrogen shift |

Start: [SiH3]N1CC1N1CO1

| product | reaction energy (kJ/mol) | barrier (kJ/mol) | kind |
|---|---|---|---|
| C#N.C=N[SiH3].C=O | -114 ± 2 | 196 ± 2 |  |

Start: C=C/C(=C/CN)CC

| product | reaction energy (kJ/mol) | barrier (kJ/mol) | kind |
|---|---|---|---|
| C=CC1(CCN)CC1 | 41 ± 2 | 317 ± 9 |  |